[4+2] cycloaddition, calculated (electronic energies, gas phase; relative to separate molecules; from a machine-learned potential, ±0.8 kcal/mol)

reaction energy in kcal/mol
BrC1C=CS1.C=C=C/C=C/O>>C=C1C=C[C@@H](O)[C@@H]2S[C@@H](Br)[C@H]12  -61.5
C#CC(C)N=N.C/C=C/N=O>>C[C@@H]1C=NOC=C1[C@H](C)N=N  -61.5
CC1=CC(=S)N1.[SiH3]C#CC=S>>CC12C=C(N1)SC([SiH3])=C2C=S  -6.2
BrC1C=CS1.C=C=C/C=C/O>>C=C1C=C[C@@H](O)[C@H]2[C@H](Br)S[C@@H]12  -61.5
C=CC#CC#N.N#CC(=N)O>>C=CC1=C(C#N)NC(O)=C=N1  0.5
C=CC#CC#N.N#CC(=N)O>>C=CC1=C=C=NC(C(=N)O)=N1  11.6
C=C1C/C1=N/O.CCN1NN1OC#N>>CCN1NN1OC1=NCC2=C(C2)N1O  -10.5
C=C(O)/C=C\O.N#C/N=C\S>>N#CN1[C@@H](O)C=C(O)C[C@@H]1S  -27.0
CC1=CC(=S)N1.[SiH3]C#CC=S>>CC1=CC2(N1)SSC=C=C2[SiH3]  -18.5
C#CC(=O)C=O.O=C(Br)CNO>>O=CC1=C=COC(Br)(CNO)O1  16.9
C#CC1=CCC1.C=NCNOC>>CONCN1CC=C=C2CCC21  -15.9
NC1(Br)C=CC1.O=C=C([S-])C=[OH+]>>N[C@@]1(Br)C[C@@H]2O[C]/C(=C/O)S[C@@H]21  2.2